Computed reactions and barriers (electronic energies, gas phase; products apart, ions in contact)

reactant: CCN[C@H]1[C@H:1](C)[C@H:2]1[O:3]C#[N:4]
product: C(=[O:3])=[NH:4].CCNC1[C:1](C)=[CH:2]1
bonds: broken C1–H5, C2–O3; formed N4–H5
reaction energy: 47 ± 3 kJ/mol
barrier: 200 ± 3 kJ/mol

reactant: CCN[C@H]1[C@H:1]([CH3:2])[C@H:3]1OC#N
product: CCNC([CH:1]=[CH2:2])[CH2:3]OC#N
bonds: broken C1–C3, C2–H4; formed C3–H4
reaction energy: -26 ± 3 kJ/mol
barrier: 295 ± 3 kJ/mol


reactant: FC1(NP)CN[N:1]1[Cl:2]
product: FC1(NP)C[NH+]=[N:1]1.[Cl-:2]
bonds: broken N1–Cl2
reaction energy: 17 ± 2 kJ/mol
barrier: 46 ± 2 kJ/mol

reactant: P[NH:3][C:2]1([F:1])CNN1Cl
product: P/[N:3]=[C:2]1/CNN1Cl.[FH:1]
bonds: broken F1–C2, N3–H4; formed F1–H4
reaction energy: 47 ± 2 kJ/mol
barrier: 179 ± 2 kJ/mol

reactant: F[C:1]1(NP)[CH2:2]N[N:3]1[Cl:4]
product: F[C:1](NP)([N:3]1N[CH2:2]1)[Cl:4]
bonds: broken C1–C2, N3–Cl4; formed C1–Cl4, C2–N3
reaction energy: -79 ± 2 kJ/mol
barrier: 186 ± 2 kJ/mol

reactant: FC1(NP)[CH2:1]N[N:2]1[Cl:3]
product: FC1(NP)[CH:1]=[NH+][NH:2]1.[Cl-:3]
bonds: broken C1–H4, N2–Cl3; formed N2–H4
reaction energy: 187 ± 2 kJ/mol
barrier: 313 ± 3 kJ/mol


reactant: CC=[C:1]=C=NC1CO[N:2]1C
product: C/C=[C:1]1/[C-]=NC2CO[N+:2]21C
bonds: formed C1–N2
reaction energy: 101 ± 3 kJ/mol
barrier: 128 ± 3 kJ/mol

reactant: CC=C=C=N[CH:1]1[CH2:2][O:3][N:4]1C
product: CC=C=C=N/[CH:1]=[N:4]/C.[CH2:2]=[O:3]
bonds: broken C1–C2, O3–N4
reaction energy: -107 ± 3 kJ/mol
barrier: 158 ± 9 kJ/mol

reactant: CC=C=C=N[CH:1]1[CH2:2][O:3][N:4]1C
product: CC=C=C=N/[CH:1]=[N:4]\C.[CH2:2]=[O:3]
bonds: broken C1–C2, O3–N4
reaction energy: -110 ± 3 kJ/mol
barrier: 161 ± 9 kJ/mol

reactant: CC=C=[C:1]=N[CH:2]1CO[N:3]1[CH3:4]
product: CC=C=[CH:1]/N=[CH:2]/CO[N:3]=[CH2:4]
bonds: broken C2–N3, C4–H5; formed C1–H5
reaction energy: -80 ± 3 kJ/mol
barrier: 182 ± 3 kJ/mol

reactant: CC=C=C=N[CH:1]1C[O:2]N1C
product: CC=C=[C-]/N=[C:1]1/C[OH+:2]N1C
bonds: broken C1–H3; formed O2–H3
reaction energy: 330 ± 3 kJ/mol
barrier: 366 ± 3 kJ/mol